Lowest calculated barriers found (gas phase, electronic energies; products apart; ±2 kJ/mol)

product, barrier, reaction energy (kJ/mol)

# N=C1C=C(CO)C1
C=C(C=C=N)CO	140	0
NC1=CC2(CO2)C1	272	52
C/C(=C\C#N)CO	332	-112
NC1=C/C(=C/O)C1	339	3
C=O.N=C1C=CC1	404	91
NC1=CC(CO)=C1	417	152